Hydrogen shift: 10 computed examples (gas phase, electronic energies; closed-shell steps only)

(reaction energy; kcal/mol)
CN1C(=O)[C@]2(Cl)C[C@H]12 → C[NH+]1C(=O)C2(Cl)[CH-]C12: 60.6 ± 0.6
C=C1CNC=C1CCl → C=C1[CH-][NH+]=CC1CCl: 28.2 ± 0.6
FC1=CCC(Cl)O1 → FC1=[O+][C-](Cl)CC1: 47.4 ± 2.1
C=C=C=C1N[SiH2]C(C)N1C → C=C=C=C1[N-][SiH2]C(C)[NH+]1C: 30.9 ± 0.7
O=C1COc2cccn21 → [O-]C1=COC2C=CC=[N+]12: 53.4 ± 2.1
Br[SiH]1CCCOC1 → Br[SiH]1[CH-]CC[OH+]C1: 76.8 ± 0.5
N/N=C1/N=C(C=O)C=C=C1S → N=Nc1nc(C=O)ccc1S: -59.8 ± 0.8
F[C@]12CCN[C@H](C1)C(=S)CC2 → F[C@]12[CH-]C[NH2+][C@H](C1)C(=S)CC2: 73.5 ± 2.1
C[C@H]1CNC[C@@H]1Cl → CC1C[NH2+]C[C-]1Cl: 64.7 ± 0.5
O=C1COc2cccn21 → [O-]c1coc2[n+]1C=CC2: 31.5 ± 0.6